Easiest calculated reactions found for C=C=CF, by partner (gas phase, no zero-point energy; relative to separate molecules; machine-learned potential)

barrier and reaction energy in kcal/mol
nitrone → CN1CC/C(=C\F)O1   9.8 ± 0.6   -47.2 ± 0.6
cyclopentadiene → F/C=C1\C[C@@H]2C=C[C@H]1C2   14.2 ± 0.6   -44.8 ± 0.7
dimethylamine → [CH2-]/C(=C/F)[NH+](C)C   20.8 ± 0.5   17.7 ± 0.5
1-methoxybutadiene → C=C1CC=C[C@@H](OC)[C@@H]1F   21.2 ± 0.7   -58.2 ± 0.7
2-methoxybutadiene → COC1=CC/C(=C/F)CC1   21.6 ± 0.7   -61.3 ± 0.7
furan → C=C1[C@@H](F)[C@@H]2C=C[C@H]1O2   23.2 ± 0.7   -27.1 ± 0.6
vinyl alcohol → O=CCC/C=C\F   24.3 ± 0.5   -49.3 ± 0.5
hydrazine → [CH2-]/C(=C\F)[NH2+]N   29.0 ± 0.4   22.4 ± 0.5
hydrogen cyanide → C#CC(F)C=N   33.5 ± 0.4   -8.8 ± 0.4
silane → C=C([SiH3])CF   43.0 ± 0.4   -46.0 ± 0.3